Calculated start, saddle point and product (gas phase, electronic energies; from a machine-learned potential, ±0.8 kcal/mol)

CC(/N=N\CN)ON(C)CN → C=N/N=C(\C)ON(C)CN.N (loss of ammonia)

Start (Å)
C -0.9 -2.2 -0.9
C -0.4 -0.9 -0.3
N 0.4 -1.2 0.9
N -0.0 -1.2 2.0
C -1.5 -0.9 2.3
N -1.6 0.5 2.2
O 0.4 -0.3 -1.2
N 0.6 1.1 -0.8
C -0.1 1.9 -1.8
C 2.1 1.3 -0.9
N 2.7 0.7 0.3
H -0.0 -2.8 -1.1
H -1.4 -2.0 -1.8
H -1.5 -2.8 -0.2
H -1.2 -0.3 -0.0
H -1.7 -1.4 3.3
H -2.1 -1.4 1.5
H -2.4 0.8 2.8
H -0.8 1.0 2.5
H 0.3 1.7 -2.8
H 0.1 2.9 -1.6
H -1.1 1.7 -1.8
H 2.2 2.3 -1.0
H 2.4 0.8 -1.9
H 2.4 -0.2 0.4
H 3.7 0.7 0.1

Saddle point (Å), 42 kcal/mol above the start
C -1.4 -1.7 -0.5
C -0.1 -1.0 -0.3
N 0.9 -1.5 0.5
N 0.7 -2.0 1.7
C -0.6 -1.6 2.3
N -0.8 -0.2 2.1
O 0.4 -0.3 -1.4
N 0.2 1.1 -1.1
C -0.2 1.7 -2.4
C 1.6 1.6 -0.8
N 2.0 1.2 0.5
H -1.3 -2.8 -0.2
H -1.6 -1.7 -1.6
H -2.3 -1.3 -0.0
H -0.5 -0.1 0.9
H -0.5 -1.8 3.3
H -1.5 -2.1 1.9
H -1.7 0.2 2.3
H -0.0 0.4 2.5
H 0.4 1.5 -3.2
H -0.4 2.8 -2.3
H -1.2 1.2 -2.6
H 1.5 2.7 -0.9
H 2.2 1.3 -1.6
H 2.1 0.2 0.5
H 2.8 1.7 0.7

Product (Å), -12 kcal/mol from the start
C -1.5 -1.4 -0.3
C -0.0 -1.3 -0.3
N 0.8 -1.8 0.5
N 0.2 -2.6 1.5
C 0.6 -2.3 2.7
N -0.5 0.9 2.8
O 0.6 -0.6 -1.4
N -0.1 0.7 -1.6
C -0.4 0.7 -3.0
C 1.0 1.6 -1.3
N 1.3 1.6 0.1
H -1.8 -2.3 0.2
H -1.9 -1.3 -1.3
H -1.9 -0.6 0.3
H -0.1 1.2 1.9
H 0.2 -3.0 3.4
H 1.3 -1.5 2.9
H -1.5 0.7 2.6
H -0.5 1.8 3.4
H 0.6 0.5 -3.6
H -0.8 1.7 -3.3
H -1.1 -0.1 -3.3
H 0.6 2.6 -1.5
H 1.8 1.5 -1.9
H 1.7 0.7 0.3
H 1.9 2.3 0.4

Bond lengths, start to saddle to product (Å; atoms in order): C2-H15 1.09, 1.51, 3.28; C5-N6 1.46, 1.50, 3.43; N6-H15 2.38, 1.19, 1.02


COC(O)C#CCSN → C=C=CC(O)OC.N=S

Start (Å)
C -0.4 -1.9 2.5
O -0.1 -1.1 1.4
C -1.2 -0.4 0.9
O -2.2 -1.2 0.4
C -0.7 0.6 -0.1
C -0.3 1.3 -1.0
C 0.3 2.1 -2.0
S 1.5 1.1 -3.0
N 2.5 0.4 -1.8
H 0.5 -2.4 2.8
H -0.7 -1.2 3.3
H -1.2 -2.6 2.3
H -1.7 0.2 1.8
H -1.9 -1.5 -0.4
H 0.8 3.0 -1.6
H -0.4 2.5 -2.7
H 3.1 1.1 -1.3
H 2.0 -0.1 -1.2

Saddle point (Å), 44 kcal/mol above the start
C -0.1 -1.8 2.5
O 0.3 -1.1 1.3
C -0.8 -0.4 0.8
O -1.8 -1.3 0.3
C -0.2 0.3 -0.4
C -0.5 1.4 -1.0
C -0.2 2.4 -1.9
S 1.5 1.2 -2.9
N 2.1 0.2 -1.8
H 0.8 -2.3 2.9
H -0.4 -1.0 3.3
H -0.9 -2.5 2.4
H -1.3 0.2 1.5
H -1.5 -1.8 -0.4
H 0.2 3.3 -1.5
H -0.8 2.5 -2.8
H 2.7 0.7 -1.1
H 0.8 -0.1 -0.9

Product (Å), +35 kcal/mol from the start
C -0.4 -1.4 2.7
O 0.1 -1.0 1.5
C -0.8 -0.5 0.6
O -1.7 -1.5 0.2
C -0.0 0.1 -0.5
C -0.2 1.3 -1.0
C -0.4 2.5 -1.4
S 2.0 1.2 -3.3
N 2.6 0.0 -2.5
H 0.4 -1.8 3.4
H -0.9 -0.6 3.3
H -1.2 -2.2 2.6
H -1.4 0.2 1.1
H -1.2 -2.1 -0.3
H 0.1 3.3 -1.0
H -1.1 2.7 -2.2
H 3.4 0.4 -1.9
H 0.7 -0.5 -1.0

Bond lengths, start to saddle to product (Å; atoms in order): C7-S8 1.83, 2.26, 3.26; N9-H18 1.01, 1.56, 2.48; C5-H18 2.98, 1.20, 1.09